Lowest calculated barriers found (gas phase, no zero-point energy; relative to the pair in contact; products in contact; closed-shell steps only)

reaction, barrier, reaction energy (kcal/mol)
C=[N+]([O-])[O-].C[Si](C)(Cl)Cc1ccc(F)cc1>>C[Si](C)(CC[N+](=O)[O-])c1ccc(F)cc1.[Cl-],94.1 ± 1.2,-1.1 ± 1.1
O.[CH-]=[N+]=[N-]>>N#N.[CH2-]O,36.2 ± 0.3,-0.5 ± 0.4
O.[CH-]=[N+]=[N-]>>[CH-]=NNO,58.7 ± 0.4,45.0 ± 0.3
O.[CH-]=[N+]=[N-]>>[CH-]=[N+]([NH-])O,64.8 ± 0.3,60.3 ± 0.3
CO.[C-]1=C(c2cccs2)C1>>[CH-]=C(COC)c1cccs1,50.1 ± 0.8,-11.0 ± 0.7
CC#[O+].COP(=O)(OC)OC>>COP(=O)(OC)O/C(C)=[O+]\C,33.9 ± 0.8,-18.5 ± 0.8
CC#[O+].COP(=O)(OC)OC>>COP(=O)(OC)[O+](C)CC=O,60.8 ± 0.8,18.4 ± 0.8
CC#[O+].COP(=O)(OC)OC>>CCC#[O+].COP(=O)(O)OC,68.2 ± 0.8,-15.0 ± 0.8
COP(=O)(OC)OCBr.[NH2-]>>C=O.COP(N)(=O)OC.[Br-],5.6 ± 0.7,-61.3 ± 0.8
COP(=O)(OC)OCBr.[NH2-]>>N.[CH2-]OP(=O)(OC)OCBr,7.3 ± 0.7,1.1 ± 0.7
COP(=O)(OC)OC.[N-]=[N+]=[N-]>>CN=[N+]=[N-].COP(=O)([O-])OC,16.9 ± 0.8,-14.0 ± 0.8
COP(=O)(OC)OC.[N-]=[N+]=[N-]>>COP1(OC)(OC)[N-]N=NO1,61.6 ± 0.8,47.4 ± 0.8
COP(=O)(OC)OCS.[Br-]>>CBr.COP(=O)([O-])OCS,19.0 ± 0.7,0.0 ± 0.8
COP(=O)(OC)OCS.[Br-]>>COP(=O)(OC)OCBr.[SH-],32.7 ± 0.7,25.3 ± 0.8
COP(=O)(OC)OCS.[Br-]>>C=O.COP(=O)(Br)OC.[SH-],47.3 ± 0.8,41.0 ± 0.8
COP(=O)(OC)OCCF.[Cl-]>>COP(=O)(OC)OCCCl.[F-],34.5 ± 0.8,21.3 ± 0.8
COP(=O)(OC)OCCF.[Cl-]>>C=O.COP(O)OCCF.[Cl-],103.1 ± 2.2,38.8 ± 0.8
COP(=O)(OC)OCCF.[Cl-]>>C=O.CO[PH](=O)OCCF.[Cl-],103.2 ± 2.2,35.2 ± 0.8